Easiest reactions found, calculated (gas phase, no zero-point energy; reactants and products apart; closed-shell steps only; from a machine-learned potential)

C=CC(=C)S.FCN1CC1P
- C/C(S)=C\C[C@@H](F)N1C[C@@H]1P: barrier 224 ± 9 kJ/mol, reaction energy -110 ± 3 kJ/mol
- C=C(S)[C@@H](C)P[C@@H]1CN1CF: barrier 297 ± 3 kJ/mol, reaction energy -108 ± 3 kJ/mol

* * *

CC(C)(C)NC1OCC1=N
- CC(C)(C)/N=C/C(=N)CO: barrier 154 ± 3 kJ/mol, reaction energy -61 ± 3 kJ/mol
- CC(C)(C)NCC(=N)C=O: barrier 224 ± 3 kJ/mol, reaction energy -64 ± 3 kJ/mol
- CC(C)(C)N/C=C(\N)C=O: barrier 304 ± 9 kJ/mol, reaction energy -112 ± 3 kJ/mol
- COC(C#N)NC(C)(C)C: barrier 362 ± 3 kJ/mol, reaction energy -48 ± 3 kJ/mol

* * *

Cc1cc(C)c(=S)oc1C
- C=C1OC(=S)C(C)C=C1C: barrier 308 ± 3 kJ/mol, reaction energy 65 ± 3 kJ/mol
- CC(=O)/C(C)=C/C(C)=C=S: barrier 315 ± 9 kJ/mol, reaction energy 111 ± 3 kJ/mol
- C=C1C=C(C)C(C)OC1=S: barrier 341 ± 3 kJ/mol, reaction energy 62 ± 3 kJ/mol

* * *

COCN(C=O)CCS
- COCNCCSC=O: barrier 188 ± 3 kJ/mol, reaction energy 41 ± 3 kJ/mol
- C=CN(C=O)COC.S: barrier 335 ± 3 kJ/mol, reaction energy 87 ± 3 kJ/mol
- C=S.COCN(C)C=O: barrier 352 ± 3 kJ/mol, reaction energy 118 ± 3 kJ/mol
- COCNCCS.[C-]#[O+]: barrier 362 ± 3 kJ/mol, reaction energy 73 ± 3 kJ/mol
- C=O.CO/C=N\CCS: barrier 370 ± 3 kJ/mol, reaction energy 144 ± 3 kJ/mol
- C=CS.COCNC=O: barrier 375 ± 3 kJ/mol, reaction energy 87 ± 3 kJ/mol
- COCN1CCSOC1: barrier 385 ± 9 kJ/mol, reaction energy 112 ± 3 kJ/mol

* * *

CC(=S)C(C)CS
- C[C@@H]1CS[C@]1(C)S: barrier 164 ± 2 kJ/mol, reaction energy 4 ± 2 kJ/mol
- C/C=C(/C)S.C=S: barrier 166 ± 2 kJ/mol, reaction energy 126 ± 2 kJ/mol
- C/C(S)=C(/C)CS: barrier 259 ± 2 kJ/mol, reaction energy 12 ± 2 kJ/mol
- C=S.CCC(C)=S: barrier 335 ± 2 kJ/mol, reaction energy 117 ± 2 kJ/mol
- CSC(C)C(C)=S: barrier 340 ± 2 kJ/mol, reaction energy 1 ± 2 kJ/mol
- CCC(S)C(C)=S: barrier 383 ± 2 kJ/mol, reaction energy 2 ± 2 kJ/mol

* * *

C[C@@H]1CS[C@@H]2O[C@H]12
- CC1CSCC1=O: barrier 190 ± 2 kJ/mol, reaction energy -99 ± 2 kJ/mol
- C[C@@H]1CS[C][C@@H]1O: barrier 243 ± 2 kJ/mol, reaction energy 126 ± 2 kJ/mol
- C[C@@H]1CS[C@@H]1C=O: barrier 244 ± 2 kJ/mol, reaction energy -7 ± 2 kJ/mol
- CC1CSC(=O)C1: barrier 278 ± 9 kJ/mol, reaction energy -136 ± 2 kJ/mol
- C[C@@H]1CO[C@H]1C=S: barrier 330 ± 2 kJ/mol, reaction energy 77 ± 2 kJ/mol